Lowest calculated barriers found (gas phase, electronic energies; reactants and products apart; closed-shell steps only; machine-learned potential)

C=C1OC=C[C@H]1[C@@H](O)F
1. Cc1ccco1.O=CF; energy change -33 ± 3 kJ/mol; barrier 134 ± 3 kJ/mol
2. C=C1OC=CC1C=O.F; energy change +53 ± 3 kJ/mol; barrier 199 ± 3 kJ/mol  (loss of hydrogen fluoride)
3. C=c1occ/c1=C\F.O; energy change +72 ± 3 kJ/mol; barrier 314 ± 3 kJ/mol  (loss of water)
4. C=C/C(=C\C=O)C(O)F; energy change +24 ± 3 kJ/mol; barrier 357 ± 3 kJ/mol

BN/C(=C\C)C(C)=C=CO
1. BNC(=C\C)/C(C)=C/C=O; energy change -103 ± 3 kJ/mol; barrier 265 ± 3 kJ/mol  ([1,3] hydrogen shift)
2. C/C=C1\NB[C@H](C=O)[C@H]1C; energy change -204 ± 3 kJ/mol; barrier 271 ± 3 kJ/mol
3. BN/C(=C(\C)C#C)C(C)O; energy change 0 ± 3 kJ/mol; barrier 287 ± 3 kJ/mol  ([1,5] shift of a group)

C=CC1(N)CC=C1C
1. C=C/C(C)=C(/N)C=C; energy change -55 ± 2 kJ/mol; barrier 103 ± 2 kJ/mol  (ring opening)
2. C=C/C(C)=C(\N)C=C; energy change -54 ± 2 kJ/mol; barrier 154 ± 2 kJ/mol  (ring opening)
3. C=CC(=N)/C(C)=C\C; energy change -51 ± 2 kJ/mol; barrier 349 ± 2 kJ/mol

C1=NC2ON2S1
1. O=N/C=N\C=S; energy change +66 ± 9 kJ/mol; barrier 149 ± 2 kJ/mol

C=C1PC(=C)S1.CCN1OC(C)=C1C
1. C=C1P[C@](C)([C@@]2(C)C(=C)ON2CC)S1; energy change -108 ± 4 kJ/mol; barrier 165 ± 4 kJ/mol  (addition)

CC1C=CPS1.FC12CN1[C]O2
1. C[C@H]1C=CP([C@H]2O[C@]3(F)CN23)S1; energy change -287 ± 4 kJ/mol; barrier 7 ± 4 kJ/mol  (addition)
2. CC1SPCC1[N+]12[C]OC1(F)[CH-]2; energy change +86 ± 4 kJ/mol; barrier 220 ± 4 kJ/mol  (addition)

O=C(C#CCl)CCl
1. O=C1C(Cl)=C1CCl; energy change +11 ± 2 kJ/mol; barrier 266 ± 2 kJ/mol
2. O/C(C#CCl)=C/Cl; energy change +31 ± 2 kJ/mol; barrier 275 ± 2 kJ/mol  ([1,3] hydrogen shift)
3. O=C1/C(=C\Cl)C1Cl; energy change +52 ± 2 kJ/mol; barrier 299 ± 9 kJ/mol
4. O=C(Cl)C#CCCl; energy change -49 ± 2 kJ/mol; barrier 304 ± 2 kJ/mol  ([1,3] shift of a group)